Reactions found by calculation (gas phase, no zero-point energy; ±2 kJ/mol)

reactant: F/[C:1](CC[C:2]#[N:3])=[O+]\[BH3-:4]
product: F[C:1]1(O[BH2:4])CC[C:2]1=[NH:3]
bonds: broken B4-H5; formed C1-C2, N3-H5
reaction energy: -57 kJ/mol
barrier: 201 kJ/mol

reactant: [BH3-]/[O+:2]=C(\F)[CH2:1]CC#N
product: [BH3-][OH+:2]/C(F)=[CH:1]\CC#N
bonds: broken C1-H3; formed O2-H3
reaction energy: 93 kJ/mol
barrier: 344 kJ/mol

---

reactant: C(=C1\C[SiH2]CC1=[CH2:1])/[NH2:2]
product: C(C1=C([CH3:1])C[SiH2]C1)=[NH:2]
bonds: broken N2-H3; formed C1-H3
reaction energy: -26 kJ/mol
barrier: 112 kJ/mol